Calculated start, saddle point and product (electronic energies, gas phase; ±0.02 eV)

O=[N+]([O-])OCCCF → O=CCCF.O=NO

14
reactant, positions in Å
C -0.6 0.8 0.1
C 0.9 0.5 -0.2
O 1.1 -0.9 -0.3
N 0.7 -1.4 -1.6
O 0.9 -2.6 -1.6
O 0.3 -0.7 -2.4
C -1.0 0.2 1.5
F -0.2 0.8 2.5
H -1.2 0.4 -0.6
H -0.7 1.9 0.2
H 1.5 0.8 0.6
H 1.2 1.0 -1.1
H -0.8 -0.9 1.5
H -2.0 0.4 1.7

14
transition state, 2.01 eV above the reactant
C -0.7 0.6 0.3
C 0.7 0.1 0.0
O 0.9 -1.1 -0.1
N 1.1 -1.3 -2.1
O 1.3 -2.2 -2.8
O 1.0 -0.1 -2.5
C -1.1 0.3 1.8
F -0.2 1.0 2.6
H -1.4 0.1 -0.3
H -0.8 1.7 0.1
H 1.5 0.7 0.4
H 0.9 0.4 -1.2
H -0.9 -0.7 2.0
H -2.1 0.6 2.0

14
product, -1.05 eV relative to the reactant
C -0.3 0.8 0.5
C 1.2 0.6 0.6
O 1.8 0.1 -0.4
N 0.5 -2.1 -2.7
O -0.3 -2.5 -3.5
O 0.3 -0.7 -2.5
C -1.0 0.4 1.8
F -0.5 1.2 2.8
H -0.7 0.3 -0.3
H -0.5 1.9 0.4
H 1.7 0.9 1.5
H 0.9 -0.5 -1.8
H -0.7 -0.6 2.1
H -2.1 0.5 1.8

Changing bonds at start, saddle and product (Å; atoms numbered as listed): C2–H12 1.09, 1.30, 2.64; O3–N4 1.40, 2.03, 3.50; O6–H12 2.32, 1.32, 0.98